[1,4] hydrogen shift: 12 computed examples (gas phase, no zero-point energy; closed-shell steps only; from a machine-learned potential)

reaction energy in kcal/mol
CN(O)C(=N)N → CN([O-])C(N)=[NH2+]: +5.5 ± 0.4
CN=C=C(C)NO → C/N=C/C(C)=[NH+]\[O-]: -18.5 ± 0.5
C=C=C(F)NN → C=C[C-](F)[NH+]=N: -4.0 ± 0.4
C/N=C(\Cl)CCC=O → C/[NH+]=C(\Cl)C/C=C\[O-]: +38.4 ± 0.6
NNC1=NCCO1 → [NH-]/[NH+]=C1\NCCO1: +35.6 ± 0.5
O=C(Cl)C1C[SiH2]1 → [OH+]=C(Cl)C1C[SiH-]1: +31.6 ± 0.4
C=CC(C)=C=C=N[C@@H]1N[C@H]1F → C=C/C(C)=C/[C]N=C1NC1F: +23.1 ± 0.8
O=C(/C=C(\[O-])CCF)CC(F)(F)F → O=C(C[CH-]F)CC(=O)CC(F)(F)F: +56.2 ± 0.9
C=C(C)[C@@H]1N[C@H]1[N+](=O)[O-] → C=C(C)C1=[NH+]C1N([O-])O: +52.9 ± 2.1
O=[N+]([O-])[C@@H]1N[C@H]1c1ccncc1 → [O-]N(O)C1[NH+]=C1c1ccncc1: +54.3 ± 2.2
CNC1=COC=C(N)OC1=O → C=[NH+]C1=C([O-])OC(N)=COC1: +15.4 ± 0.8
C=C1OCCOC1=C → C=C1OCC=[O+][C-]1C: +35.1 ± 0.3